Computed activation energies (gas phase, no zero-point energy; closed-shell steps only; machine-learned potential)

O=[C:1]=[C:2]1CC[CH:3]2[NH:4][N:5]12>>C(C[CH:3]=[NH:4])[C:2]#[N:5].[O+]#[C-:1]
broken C1–C2, C3–N5, N4–N5
barrier 30.1 ± 0.6 kcal/mol

O=C=C1CC[CH:1]2N[N:2]12>>O=C=C1CC[CH:1]=[NH+][N-:2]1
broken C1–N2
barrier 41.6 ± 2.2 kcal/mol

O=[C:1]=C1CCC2[NH:2][N:3]12>>O=[C:1]1C2=[N:3]C(CC2)[NH:2]1
broken N2–N3; formed C1–N2
barrier 49.0 ± 0.8 kcal/mol

C(=[O:1])=[C:2]1CCC2[NH:3][N:4]21>>C([OH:1])#[C:2]CCC1[N:3]=[N:4]1
broken C2–N4, N3–H5; formed O1–H5
barrier 67.2 ± 0.6 kcal/mol


N#CC/C=C\SC(C([CH3:3])=[CH2:4])[CH:2]=[CH2:1]>>N#CC/C=C\SC1C(=[CH2:3])[CH2:4][CH2:1][CH2:2]1
broken C3–H5; formed C1–C4, C2–H5
barrier 70.1 ± 2.2 kcal/mol

C[C:3](C(S/C=C\CC#N)[CH:2]=[CH2:1])=[CH2:4]>>C[C@:3]12[C@H](S/C=C\CC#N)[C@H:2]1[CH2:1][CH2:4]2
formed C1–C4, C2–C3
barrier 77.5 ± 2.2 kcal/mol

C=CC(S/C=C\[CH2:3]C#N)[C:1](C)=[CH2:2]>>C=C[C@H]1SC=C[C@H:3](C#N)[CH2:2][C@@H:1]1C
broken C3–H4; formed C1–H4, C2–C3
barrier 85.8 ± 0.8 kcal/mol


[N-]=[N+:3]=[N:2][CH:1]1CCCCC1>>C1CC[C:1](=[NH:2])CC1.N#[N:3]
broken C1–H4, N2–N3; formed N2–H4
barrier 41.2 ± 2.1 kcal/mol

[N-]=[N+:4]=[N:3][CH:2]1CCCC[CH2:1]1>>C1CC[CH:2]=[N:3][CH2:1]C1.N#[N:4]
broken C1–C2, N3–N4; formed C1–N3
barrier 42.9 ± 2.1 kcal/mol

C1CC[CH:2]([N:3]=[N+]=[N-:4])[CH2:1]C1>>C1CC[CH:2]=[CH:1]C1.[N+](=[N-:3])=[NH:4]
broken C1–H5, C2–N3; formed N4–H5
barrier 47.3 ± 0.6 kcal/mol

C1CC[CH:1](N=[N+]=[N-:2])CC1>>C1CC[C:1](=NN=[NH:2])CC1
broken C1–H3; formed N2–H3
barrier 59.3 ± 0.6 kcal/mol